Computed barriers and reaction energies (gas phase, electronic energies; products apart; from a machine-learned potential, ±1.8 kJ/mol)

C=CC(=[O:1])[O:2][C:3](C)(C=[CH2:4])CC → C=CC([O:1][CH2:4]/C=[C:3](/C)CC)=[O:2] ([3,3] sigmatropic shift): broken O2–C3; formed O1–C4; activation energy 162 kJ/mol, ΔE -6 kJ/mol

C=CC(=[O:1])[O:2][C:3](C)(C=C)[CH2:4]C → C=C/[C:3](C)=[CH:4]/C.C=CC([OH:1])=[O:2] (fragmentation): broken O2–C3, C4–H5; formed O1–H5; activation energy 183 kJ/mol, ΔE 39 kJ/mol

C=CC(=O)O[C:1](C)(C=[CH2:2])[CH2:3][CH3:4] → C=CC(=O)O/[C:1](C)=C/[CH3:2].[CH2:3]=[CH2:4] (loss of ethylene): broken C1–C3, C4–H5; formed C2–H5; activation energy 252 kJ/mol, ΔE 101 kJ/mol

C=CC(C)(CC)[O:3][C:2](=O)[CH:1]=C → C=CC(C)(CC)[OH:3].C=[C:1]=[C:2]=O (fragmentation): broken C1–H4, C2–O3; formed O3–H4; activation energy 346 kJ/mol, ΔE 223 kJ/mol